Calculated reaction energies (gas phase, electronic energies; products apart; closed-shell steps only; ±4 kJ/mol)

reaction, reaction energy (kJ/mol)
COC(=O)[C@@H]1[C@@H]2[C@@H](OC(F)(F)F)[C@H]12 -> COC(=O)/C=C\C=C\OC(F)(F)F | -122
COC(=O)[C@@H]1[C@@H]2[C@@H](OC(F)(F)F)[C@H]12 -> COC(=O)C1C=C(OC(F)(F)F)C1 | -81
COC(=O)[C@@H]1[C@@H]2[C@@H](OC(F)(F)F)[C@H]12 -> CO[C@H]1C=C[C@@H]1OC(F)(F)F.[C-]#[O+] | 27